Isomers by computed energy, kJ/mol (electronic energies, gas phase; best shapes found; ±1.8 kJ/mol)

S=C1C=COC1 < C=C1SC1C=O < C=C1OCC1=S < C1OCC2=C1S2
0, 74, 111, 289